[R]CN=C=S with ethanol (addition): calculated barriers for 12 substituents R (gas phase, electronic energies; relative to separate molecules; lowest routes found; machine-learned potential, ±0.6 kcal/mol)

R = carbamoyl: CCO.NC(=O)CN=C=S → CCO/C(S)=N\CC(N)=O

barrier relative to R = H, reaction energy (kcal/mol)
- carbamoyl  -2.8  -2.5
- 4-pyridyl  -1.9  -4.0
- hydroxymethyl  -0.6  -0.8
- H  0.0  -1.8
- formyl  +0.7  -1.8
- vinyl  +0.9  -1.5
- trimethylsilyl  +1.0  -1.2
- methoxy  +1.4  -1.3
- dimethylamino  +2.2  +1.0
- amino  +3.3  +1.2
- ethyl  +3.5  -0.5
- cyanomethyl  +8.1  -4.6
(R = H: 36.5 kcal/mol)